Lowest calculated barriers found (electronic energies, gas phase; ±0.03 eV)

Reactions of C=NON(F)/C(C)=N/C

| product | barrier (eV) | reaction energy (eV) |
|---|---|---|
| C/C(=N\F)N(C)CN=O | 1.26 | -1.23 |